Computed reactions, easiest found (gas phase, no zero-point energy; products apart)

Reactions of CC(=O)C1CN1[Si](C)(C)C

| product | barrier (kcal/mol) | reaction energy (kcal/mol) |
|---|---|---|
| C[C@@]1(O[Si](C)(C)C)[C@H]2CN21 | 44.4 ± 0.7 | 13.4 ± 0.7 |
| CC(=O)C/C=N\[Si](C)(C)C | 67.2 ± 2.1 | -9.5 ± 0.7 |
| C/C(O)=C1/CN1[Si](C)(C)C | 69.9 ± 0.7 | 21.7 ± 0.7 |
| C.C=[Si](C)N1CC1C(C)=O | 91.9 ± 0.7 | 50.8 ± 0.7 |

---

Reactions of B/C(C)=C/C(Cl)=N/O

| product | barrier (kcal/mol) | reaction energy (kcal/mol) |
|---|---|---|
| B/C(C)=C/C#[N+][O-].Cl | 36.4 ± 0.6 | 22.7 ± 0.6 |
| BC(=C)/C=C(/Cl)NO | 37.2 ± 0.6 | 15.7 ± 0.6 |
| C[C@@H]1B[C@H]1/C(Cl)=N/O | 41.1 ± 0.6 | 13.6 ± 0.6 |
| C[C@@H]1B[C@@H]1/C(Cl)=N/O | 51.2 ± 0.6 | 13.8 ± 0.6 |
| BC(=C)C=C=NO.Cl | 61.0 ± 0.6 | 33.4 ± 0.6 |
| BC(C)=C=C(Cl)NO | 74.1 ± 0.6 | 29.0 ± 0.6 |

---

Reactions of C1=NC([C-]2C3=C[S+]32)SC1

| product | barrier (kcal/mol) | reaction energy (kcal/mol) |
|---|---|---|
| S=CC#CC1N=CCS1 | 8.9 ± 0.6 | -62.4 ± 0.7 |
| C#CC(=S)C1N=CCS1 | 10.6 ± 2.1 | -64.3 ± 0.7 |
| C1#S2=C1[C@@H]2[C@H]1CSC=N1 | 34.6 ± 0.8 | -13.4 ± 0.7 |

---

Reactions of [SiH3]N1CC1Cl

| product | barrier (kcal/mol) | reaction energy (kcal/mol) |
|---|---|---|
| C1=NC1.[SiH3]Cl | 38.9 ± 0.4 | 13.4 ± 0.4 |
| C=[N+]([SiH3])[CH-]Cl | 40.7 ± 0.3 | 22.5 ± 0.3 |
| [SiH3]/N=C\CCl | 52.4 ± 0.3 | -11.7 ± 0.3 |
| C/C(Cl)=N/[SiH3] | 60.1 ± 2.1 | -26.2 ± 0.3 |